Easiest reactions found, calculated (electronic energies, gas phase; reactants and products apart; closed-shell steps only; from a machine-learned potential, ±0.6 kcal/mol)

reaction, barrier, reaction energy (kcal/mol)
C/C=C1\COC1SC>>C/C=C(/C=S)COC  75.1  -4.2
C/C=C1\COC1SC>>C=CC(=C)C(O)SC  97.7  -10.0
C/C=C1\COC1SC>>C[C@@H]1CS[C@@H]2OC[C@@H]12  99.2  +8.6
CC#C/C=C\O.CSC1=CC1O>>CS[C@]12[C@H](O)C=C=C(C)[C@H]1[C@@H]2O  23.6  -30.7
CC#C/C=C\O.CSC1=CC1O>>CS[C@@]12C(C)=C=C[C@H](O)[C@@H]1[C@H]2O  30.4  -28.2
CC1NC(=N)C1=O>>CC1N=C(N)C1=O  60.7  -2.4
CC1NC(=N)C1=O>>CC(N)C(=O)C#N  74.5  -9.4
CC1NC(=N)C1=O>>C/C=N\C=N.[C-]#[O+]  82.3  +4.6
CC1NC(=N)C1=O>>CC(C=O)NC#N  82.8  -2.9
CC1NC(=N)C1=O>>C[C@@H]1N2C(=N)[C@@]12O  86.5  +36.6
BC[C@@](C)(N=N)[C@H]1OC1=C=O>>CC1(N=N)C=C(C#[O+])O[BH2-]C1  26.8  -40.0
CS/C([O-])=N\CC(N)=O>>CSC(=O)NCC(=N)[O-]  11.3  +2.0
CN1CCCC=C1C=S>>CN1CCC=C/C1=C\S  61.1  -1.2
CN1CCCC=C1C=S>>C=CC/C=C(/C=S)NC  80.9  +15.2